Loss of methane: 15 computed examples (electronic energies, gas phase; closed-shell steps only; from a machine-learned potential)

(barrier; kJ/mol)
CN1COC1(C)O → C.CN1COC1=O: 329 ± 2
CC[Si](C)(C)CC → C.C/C=[Si](/C)CC: 396 ± 2
CCC[C@@H](OC)[C@H](Br)CO → C.C=C[C@@H](OC)[C@H](Br)CO: 419 ± 9
CC1(C#N)C=CCCC1 → C.N#CC1=CC=CCC1: 328 ± 3
CC[Si](C)(C)CC → C.C=[Si](CC)CC: 390 ± 2
COCCOS(=O)(=O)OC → C.COS(=O)(=O)OCC=O: 383 ± 9
C/C=C(C)/C=C(\C)Br → C.C=C(Br)C=C=CC: 390 ± 2
C[C@@]1(Br)C=CC[C@H]1Cl → C.ClC1C=CC=C1Br: 340 ± 2
CC(=O)C(C)(C)CP → C.CC1(C)CPC1=O: 361 ± 3
CO[C@@H]([SiH3])[C@@]1(C)/C(=C/O)[C@@H]1C → C.CO[C@@H]([SiH3])[C@]1(C)C=C1C=O: 348 ± 3
C=C1CPC(C)C1 → C.C=C1CC=PC1: 370 ± 9
CC[Si](C)(C)CC → C.C/C=[Si](\C)CC: 396 ± 2
CCC[C@@H](C)[Si@@](C)(N)O → C.CCCC(C)[Si](=N)O: 323 ± 3
CS/C(Br)=C(\C)O → C.C=C(O)C(=S)Br: 277 ± 9
C#C/C(C)=[NH+]/[BH2-]C → BN=C(C)C#C.C: 210 ± 2